Loss of ethane, calculated barrier and reaction energy (electronic energies, gas phase; products apart; closed-shell steps only)

barrier, reaction energy in eV
CCC(C)(CS)CCl | C/C(=C/S)CCl.CC | 3.58 ± 0.02 | 0.92 ± 0.02
C=C(CCOCC)C(=N)CC | C=C(C#N)CCOCC.CC | 4.57 ± 0.03 | 0.28 ± 0.03
CCS/C(=C(\C)O)C(C)C | C=C(O)C(=S)C(C)C.CC | 2.80 ± 0.09 | 0.56 ± 0.03
CCC(O)C(=S)Cl | CC.O=CC(=S)Cl | 4.11 ± 0.02 | 0.85 ± 0.02
CCC(O)/C=C/OC | CC.CO/C=C/C=O | 3.85 ± 0.01 | 0.34 ± 0.01
CCO[C@@H](NC)[C@H](C)Cl | CC.CNC(=O)C(C)Cl | 3.76 ± 0.03 | -0.69 ± 0.03
CC/C(C)=N/C(C)CC | C=C(CC)/N=C\C.CC | 3.62 ± 0.03 | 1.08 ± 0.03
CCC/C(C)=C(/Br)CCl | C=C(C)/C(Br)=C/Cl.CC | 3.36 ± 0.09 | 1.01 ± 0.03
CC[C@@H](N)[C@](C)(Br)C(=S)OC | CC.COC(=S)C(C)(Br)C=N | 4.62 ± 0.03 | 0.87 ± 0.03
C/C=C(\CC)[Si](C)(N)CC | C/C=C(\CC)[Si](C)=N.CC | 3.58 ± 0.03 | 2.04 ± 0.03